Lowest calculated barriers found (gas phase, no zero-point energy; relative to separate molecules; ±0.03 eV)

C1=CCCC1.O=P(O)(O)O
→ O=P(O)(O)OC1CCCC1: barrier 1.07 eV, reaction energy -0.67 eV  (addition)
→ OP1(O)(O)OC2CCCC21: barrier 1.96 eV, reaction energy 0.50 eV  ([2+2] cycloaddition)
→ OP(O)(O)(O)C1C=CCC1: barrier 2.51 eV, reaction energy 0.91 eV  (addition)
→ OP(O)(O)(O)C1CC=CC1: barrier 2.88 eV, reaction energy 1.00 eV  (addition)
→ O=P(O)(O)[C@H]1CCC[C@H]1O: barrier 3.05 eV, reaction energy 0.06 eV
→ O[PH](O)(O)OC1C=CCC1: barrier 3.48 eV, reaction energy 1.79 eV  (addition)
→ O[PH](O)(O)OC1CC=CC1: barrier 4.63 eV, reaction energy 1.42 eV  (addition)